Calculated reactions, lowest barriers found (gas phase, no zero-point energy; products apart; closed-shell steps only)

reaction, barrier, reaction energy (eV)
CSCC#CCC=S>>CSCc1cccs1  1.64 ± 0.02  -2.28 ± 0.02
CSCC#CCC=S>>C=C=CCC=S.C=S  1.92 ± 0.02  1.15 ± 0.02
CSCC#CCC=S>>CSC=C=C1CC1S  1.92 ± 0.03  0.67 ± 0.02
CSCC#CCC=S>>CSCC1=C=CCS1  1.97 ± 0.03  0.80 ± 0.02
CSCC#CCC=S>>C=C=C=CC=S.CS  2.38 ± 0.02  1.06 ± 0.03
CC1=CCCC(C)N1C>>C=C/C(C)=N/C.C=CC  2.57 ± 0.03  1.61 ± 0.03
CC1=CCCC(C)N1C>>C=CCC/C=C(/C)NC  3.13 ± 0.03  0.85 ± 0.03
CC1=CCCC(C)N1C>>C[C@H]1[C@@H]2CC[C@]2(C)N1C  3.56 ± 0.03  1.22 ± 0.03
CC1=CCCC(C)N1C>>C/C=C1/CCC(C)N1C  4.88 ± 0.09  0.18 ± 0.03
N=C(O)C1(N)CN1>>C=[NH+][C-](N)C(=N)O  1.66 ± 0.02  0.59 ± 0.02
N=C(O)C1(N)CN1>>NC(=O)C1(N)CN1  1.73 ± 0.02  -0.67 ± 0.02
N=C(O)C1(N)CN1>>N=C(O)C(=N)CN  2.08 ± 0.09  -0.61 ± 0.02
N=C(O)C1(N)CN1>>N=C=O.NC1CN1  3.75 ± 0.02  0.37 ± 0.02
C=CNC(C)(F)C(=O)Cl>>C[C@]1(F)N[C@@H](Cl)CC1=O  1.13 ± 0.03  -0.68 ± 0.03
C=CNC(C)(F)C(=O)Cl>>C=C/N=C(/C)F.Cl.[C-]#[O+]  1.37 ± 0.03  0.68 ± 0.03
C=CNC(C)(F)C(=O)Cl>>C=C/N=C(/C)C(=O)Cl.F  2.23 ± 0.03  0.59 ± 0.03
C=CNC(C)(F)C(=O)Cl>>C/C(F)=C(\Cl)OCC=N  2.34 ± 0.03  1.25 ± 0.03
C=CNC(C)(F)C(=O)Cl>>C/C(F)=C(/Cl)OCC=N  2.40 ± 0.03  1.20 ± 0.03
C=CNC(C)(F)C(=O)Cl>>C=C(F)C(=O)Cl.CC=N  2.54 ± 0.03  0.99 ± 0.03